Loss of propene: 12 computed examples (gas phase, electronic energies; products apart; closed-shell steps only; machine-learned potential)

barrier, reaction energy in kcal/mol
C=C=CSCCC>>C=CC.C=CC=S  46 ± 1  +8 ± 1
CC(C)[C@@H](C=S)C[C@H](C)Br>>C=CC.CC(Br)C/C=C/S  48 ± 1  +25 ± 1
CCCC1(N)CN=N1>>C=CC.NC1=NNC1  54 ± 1  +23 ± 1
C/C=C1\[SiH2]CCC1CCC>>C=CC.CCC1=CCC[SiH2]1  56 ± 1  +22 ± 1
C=C(C[SiH3])C(C)CCC>>C/C=C(/C)C[SiH3].C=CC  57 ± 1  +21 ± 1
C=CCCCCN=O>>C=CC.C=CCN=O  58 ± 1  +24 ± 1
C=CC(C(C)C)C(C)(C)O>>C/C=C\C(C)(C)O.C=CC  61 ± 1  +23 ± 1
C=CCC1(C)OCCN1N>>C=C1OCCN1N.C=CC  63 ± 1  +18 ± 1
CCCC(C)(CCC)/N=C/N>>C=CC.CCC/C(C)=N/CN  65 ± 1  +31 ± 1
CCCOCN>>C=CC.NCO  74 ± 1  +16 ± 1
C/C=C/C(C)(O)NN>>C=CC.CC(=O)NN  75 ± 1  -2 ± 1
C=C(C)C(C)(N)/C(F)=C/N>>C=CC.CC(=N)/C(F)=C/N  89 ± 2  +14 ± 1